Isomers by computed energy, kJ/mol (gas phase, no zero-point energy; best shapes found; ±2 kJ/mol)

CCC(C)(C)N  0
CC(C)(C)CN  7
CCC(C)CN  18

COc1ccc(CC(=O)[O-])cc1  0
C=C([O-])Oc1ccc(OC)cc1  135
COc1[c-]cc(CC(=O)O)cc1  164

CS(=O)(=O)CC(=O)[O-]  0
CS(=O)([O-])=CC(=O)O  28
COC(=O)CS(=O)[O-]  51
C=S(=O)(O)CC(=O)[O-]  228

CNC(O)C(=O)OC  0
COC(O)(C=O)CN  51
CO[C@]1(O)CN[C@H]1O  97

O=C1CCC(=O)C(=S)C1  0
C=C1CC=C(O)C(=S)O1  42
C=C1CCC(=O)C(=S)O1  55
C=C=CCC(=O)C(=O)S  114
C#CCCC(=O)C(=O)S  116
C=C1COC(=C)C(=S)O1  122

NCC1[BH-]2C[S+]21  0
BCS/C=C/N  73
BCSCC=N  77
[BH2-]=C/[S+]=C\CN  151
[BH2-]=C[S+]1CC1N  186